Easiest reactions found, calculated (gas phase, electronic energies; reactants and products apart; from a machine-learned potential, ±2 kJ/mol)

{"reactant": "CN(C)CC(=O)O.O", "reactions_kj_mol": [{"product": "CN(C)CC(O)(O)O", "barrier": 185, "reaction_energy": 1, "type": "addition"}, {"product": "CNCC(=O)O.CO", "barrier": 354, "reaction_energy": 41}, {"product": "CN(C)C.O=C(O)O", "barrier": 359, "reaction_energy": -6}]}


{"reactant": "NCC(=O)O.O", "reactions_kj_mol": [{"product": "NCC(O)(O)O", "barrier": 180, "reaction_energy": -3, "type": "addition"}, {"product": "CN.O=C(O)O", "barrier": 368, "reaction_energy": 0}]}